Computed reactions and their energies (gas phase, electronic energies; products apart, ions in contact; closed-shell steps only; machine-learned potential, ±0.6 kcal/mol)

reactant: C[C@@H]1C(=C[SH:3])[C@@H:1](C)[O:2]1
product: CC(/C(C=[S:3])=[CH:1]/C)[OH:2]
bonds: broken C1–O2, S3–H4; formed O2–H4
reaction energy: -12.5 kcal/mol

* * *

reactant: C1C(=[S:1])[N:4]2[CH:2]1[NH:3]2
product: C(C1=[N:4][S:1]1)[CH:2]=[NH:3]
bonds: broken C2–N4, N3–N4; formed S1–N4
reaction energy: -21.0 kcal/mol

reactant: S=[C:1]1[CH2:2][CH:3]2N[N:4]12
product: S=[C:1]=[N:4]N[CH:3]=[CH2:2]
bonds: broken C1–C2, C3–N4
reaction energy: -25.9 kcal/mol

reactant: C1(=[S:1])N2[CH:3]([CH2:2]1)[NH:4]2
product: C(N1[CH:3]=[N:4]1)([SH:1])=[CH2:2]
bonds: broken C2–C3, N4–H5; formed S1–H5
reaction energy: 11.9 kcal/mol

reactant: C1C(=[S:1])[N:4]2[CH:2]1[NH:3]2
product: C1C([SH:1])=[N:4][N:3]=[CH:2]1
bonds: broken C2–N4, N3–H5; formed S1–H5
reaction energy: -42.5 kcal/mol

* * *

reactant: C[NH:1]CC/[C:2](C)=[C:3](\C)[SiH3]
product: C[N:1]1CC[C@@:2]1(C)[C@H:3](C)[SiH3]
bonds: broken N1–H4; formed N1–C2, C3–H4
reaction energy: 4.8 kcal/mol

reactant: C[NH:1]CC/[C:2](C)=[C:3](\C)[SiH3]
product: C[N:1]1CC[C@@H:2](C)[C@:3]1(C)[SiH3]
bonds: broken N1–H4; formed N1–C3, C2–H4
reaction energy: -9.2 kcal/mol

reactant: C/C([CH2:4][CH2:3][NH:2][CH3:1])=[C:5](/C)[SiH3]
product: CC(=[CH2:4])[C:5](C)([SiH3])[CH3:1].[NH:2]=[CH2:3]
bonds: broken C1–N2, C3–C4; formed C1–C5
reaction energy: 16.9 kcal/mol

* * *

reactant: O=NC1CC(=[CH2:1])/C1=C\[NH2:2]
product: O=NC1CC([CH3:1])=C1C=[NH:2]
bonds: broken N2–H3; formed C1–H3
reaction energy: -1.4 kcal/mol

reactant: C=C1/C(=C\N)[CH:2](N=[O:3])[CH2:1]1
product: C=C1/C(=C\N)[CH:2]=N[O:3][CH2:1]1
bonds: broken C1–C2; formed C1–O3
reaction energy: -31.9 kcal/mol

reactant: C=C1C[CH:1](N=[O:2])/[C:3]1=[CH:4]/N
product: C=C1C[C:1]2=N[O:2][C@H:4](N)[C@H:3]12
bonds: broken C1–H5; formed O2–C4, C3–H5
reaction energy: -10.3 kcal/mol

reactant: N/[CH:4]=C1\C(=[CH2:1])CC1[N:2]=[O:3]
product: N[C@@H:4]1C2=C3C[C@@H]2[N:2]([CH2:1]3)[O:3]1
bonds: formed C1–N2, O3–C4
reaction energy: 63.2 kcal/mol

* * *

reactant: C=C=C(B(C)C)[CH:1](C)[CH2:2][OH:3]
product: C=C=C(B(C)C)[C:1](C)=[CH2:2].[OH2:3]
bonds: broken C1–H4, C2–O3; formed O3–H4
reaction energy: 9.9 kcal/mol

* * *

reactant: CC[C:1](=O)[CH:2](C)[NH:3][Br:4]
product: CC[C:1](=O)/[NH+:3]=[CH:2]/C.[Br-:4]
bonds: broken C1–C2, N3–Br4; formed C1–N3
reaction energy: -2.3 kcal/mol

reactant: CC[C:1](=O)[CH:2](C)[NH:3][Br:4]
product: CC[C:1](=O)[Br:4].C[CH:2]=[NH:3]
bonds: broken C1–C2, N3–Br4; formed C1–Br4
reaction energy: -8.2 kcal/mol

reactant: CCC(=O)[CH:1](C)[NH:2][Br:3]
product: CCC(=O)[C:1](C)=[NH:2].[BrH:3]
bonds: broken C1–H4, N2–Br3; formed Br3–H4
reaction energy: -9.4 kcal/mol

reactant: CC[C:1](C(C)[NH:3]Br)=[O:2]
product: CC[C@@:1]1([OH:2])[C@H](C)[N:3]1Br
bonds: broken N3–H4; formed C1–N3, O2–H4
reaction energy: 18.1 kcal/mol

reactant: CC[C:1](C(C)[NH:3]Br)=[O:2]
product: CC[C@:1]1([OH:2])[C@H](C)[N:3]1Br
bonds: broken N3–H4; formed C1–N3, O2–H4
reaction energy: 19.2 kcal/mol